Computed reactions and their energies (gas phase, no zero-point energy; relative to separate molecules; from a machine-learned potential, ±0.7 kcal/mol)

C=CC(=C)OC.O=C(O)CS
1. C=C(OC)C(C)OC(=O)CS; ΔE -15 kcal/mol
2. C=C(CCOC(=O)CS)OC; ΔE -14 kcal/mol
3. C=CC(C)(OC)O/C(O)=C/S; ΔE 7 kcal/mol
4. C=C(CCO/C(O)=C/S)OC; ΔE 11 kcal/mol
5. C/C=C(\COC(=O)CS)OC; ΔE -8 kcal/mol
C=CC(=C)OC.CC(=O)O
1. COC1=CCOC(C)(O)C1; ΔE -8 kcal/mol
2. C=C(OC)C(C)OC(C)=O; ΔE -14 kcal/mol
3. COC1=CCC(C)(O)OC1; ΔE -7 kcal/mol
4. C=C(O)OC(C)C(=C)OC; ΔE 13 kcal/mol
5. C=C=C(CC(C)(O)O)OC; ΔE 18 kcal/mol
C=CC(=C)OC.CCC(=O)O
1. C=C(OC)C(C)OC(=O)CC; ΔE -13 kcal/mol
2. C/C=C(\CC(C)C(=O)O)OC; ΔE -22 kcal/mol
3. C=CC(C)(CCC(=O)O)OC; ΔE -17 kcal/mol
C=CC(=C)OC.C=CCCC(=O)O
1. COC1=CCC(CCC(=O)O)CC1; ΔE -44 kcal/mol
2. C=CC/C=C(/O)OC(C)(C=C)OC; ΔE 11 kcal/mol
C=CC(=C)OC.O=C(O)CO
1. C=CC(C)(OC)OC(=O)CO; ΔE -8 kcal/mol
2. COC1=CCOC(O)(CO)C1; ΔE -7 kcal/mol
3. C=C(OC)C(C)OC(=O)CO; ΔE -15 kcal/mol
4. C/C=C(\CC(O)C(=O)O)OC; ΔE -24 kcal/mol
5. C=CC(CO/C(O)=C/O)OC; ΔE 22 kcal/mol
C=CC(=C)OC.CP(C)CC(=O)O
1. C=C(OC)C(C)OC(=O)CP(C)C; ΔE -14 kcal/mol
2. C=CC(COC(=O)CP(C)C)OC; ΔE -6 kcal/mol
C=CC(=C)OC.O=C(O)C[SiH3]
1. C/C=C(\C[SiH2]CC(=O)O)OC; ΔE -30 kcal/mol
2. COC1=CCOC(O)(C[SiH3])C1; ΔE -7 kcal/mol
3. CO/C(C)=C\C[SiH2]CC(=O)O; ΔE -30 kcal/mol
C=CC(=C)OC.O=C(O)CBr
1. C=CC(C)(OC)OC(=O)CBr; ΔE -11 kcal/mol
2. C=C(OC)C(C)O/C(O)=C\Br; ΔE 10 kcal/mol
3. C=C(OC)C(C)OC(=O)CBr; ΔE -15 kcal/mol
4. C=CC(COC(=O)CBr)OC; ΔE -6 kcal/mol
5. C=C(CCOC(=O)CBr)OC; ΔE -14 kcal/mol